Isomers by computed energy, kJ/mol (gas phase, no zero-point energy; best shapes found; ±3 kJ/mol)

C=C(C=C=O)N=O < O=C=CC1=NOC1 < O=C=C=C1CON1 < O=C1C=C=NOC1 < O=C1C=C2CON12
0, 15, 98, 109, 170

---

C=[N+]([O-])CSC(=O)O < O=C1CN(OO)CS1 < O=C1C[NH+](O[O-])CS1
0, 214, 384

---

C=C1[C@@H](C)CC[C@@]1(C)S < C=C1[C@@H](C)C[C@@]1(C)CS < C#CC(C)(CS)CCC
0, 86, 132

---

C=CCN(C)N=O < C=CCO/N=N/C < C=CCO/N=N\C < CN1CC1CN=O
0, 28, 30, 83

---

C=C/C(CC)=C(/C)N=C ≈ C=C/C(CC)=C(\C)N=C < C=NC1(C)CC=C1CC < CC[C@@]12C=C[C@]1(C)N2C
0, 0, 37, 150

---

CCC(C)C(=O)C(=O)SC < CCC(C)C(=O)C(=S)OC < CC/C(C)=C([O-])/C(O)=[S+]/C
0, 68, 200

---

NNC(O)CC(=S)CO < NN[C@@H]1C[C@@](S)(CO)O1 < N=[NH+][CH-]CC(O)(S)CO
0, 29, 48

---

COC(C)(C)CC(C)=S < C=C(C)SC(C)(C)OC < C/C=C\SC(C)(C)OC < C=C(C)SCC(C)OC
0, 13, 18, 22

---

CC#CN1CCC(N)=N1 < CC#CN1CCC(=N)N1 < CC#CN(N)CCC#N
0, 38, 40

---

CN(CCO)N=O < CO/N=N/CCO < CN1CCON1O
0, 27, 140